Easiest reactions found, calculated (electronic energies, gas phase; reactants and products apart; machine-learned potential, ±0.6 kcal/mol)

From Br.OB(O)CBr

| product | reaction energy (kcal/mol) | barrier (kcal/mol) |
|---|---|---|
| O[B-]([OH2+])(Br)CBr | +7.2 | 18.1 |
| CBr.OB(O)Br | -14.6 | 41.3 |

* * *

From CC(=O)O.O=C(O)CBr

| product | reaction energy (kcal/mol) | barrier (kcal/mol) |
|---|---|---|
| CC(O)(O)OC(=O)CBr | +1.5 | 12.5 |
| CC(=O)OC(O)(O)CBr | 0.0 | 12.5 |
| C=C(O)OC(O)(O)CBr | +26.8 | 43.3 |
| CC(O)(O)O/C(O)=C/Br | +25.8 | 44.6 |
| CC(=O)OC(=O)CBr.O | +10.7 | 45.1 |

* * *

From C=C1OC1S.O=C(Cl)/N=C\Cl

| product | reaction energy (kcal/mol) | barrier (kcal/mol) |
|---|---|---|
| S[C@@H]1O[C@]12C[C@H](Cl)N=C(Cl)O2 | -34.1 | 19.2 |
| S[C@@H]1O[C@@]12COC(Cl)=N[C@@H]2Cl | -27.6 | 34.1 |

* * *

From Cn1[nH]n(F)occ1N

| product | reaction energy (kcal/mol) | barrier (kcal/mol) |
|---|---|---|
| CN(/[NH+]=N/F)/C(N)=C\[O-] | -5.6 | 10.3 |